Loss of ethane: 12 computed examples (electronic energies, gas phase; products apart; closed-shell steps only; machine-learned potential, ±2 kJ/mol)

reaction energy, barrier in kJ/mol
C=C(C)OCCN(O)CC | C=C(C)OCCN=O.CC | 94 | 454
CCC1C=C(F)CC1 | CC.FC1=CCC=C1 | 83 | 329
CC/C(O)=C/B(C)CN | CB(C=C=O)CN.CC | 65 | 391
CC[C@@H](C=O)[C@](C)(N)CC | CC.CCC(C=O)C(C)=N | 58 | 428
CC[C@@](C)(O)[C@]1(C)CCO1 | CC.CC(=O)C1(C)CCO1 | 55 | 384
CC[C@@H](O)[C@@H](C)N | CC.CC(N)C=O | 67 | 375
C=CCC(O)(CC)CC | C=CCC(=O)CC.CC | 43 | 370
CCC(Cl)(NN)OC | CC.CO/C(Cl)=N/N | 64 | 475
C=C(F)C(O)CC | C=C(F)C=O.CC | 64 | 391
CCC(=N)N | CC.N=C=N | 90 | 405
CCN=C=C(O)N(C)[SiH3] | CC.CN([SiH3])C(=O)C#N | -147 | 219
CCC(=N)N | CC.N#CN | 75 | 442